Calculated barriers (gas phase, electronic energies; relative to separate molecules; closed-shell steps only)

reactant: O=C(S)/C=C/[CH:1]([OH:2])[O:3]c1ccccc1
product: O=C(S)/C=C/[CH:1]=[O:2].c1ccc([OH:3])cc1
bonds: broken C1–O3, O2–H4; formed O3–H4
barrier: 2.11 ± 0.04 eV

reactant: O=[C:2](/[CH:1]=C/C(O)Oc1ccccc1)[SH:3]
product: O=[C:2]=[S:3].OC(C=[CH2:1])Oc1ccccc1
bonds: broken C1–C2, S3–H4; formed C1–H4
barrier: 2.55 ± 0.10 eV

reactant: O[CH2:1]/[CH:2]=C\C(C(F)(F)F)=[O:3]
product: O[CH:1]1[CH2:2]C=C(C(F)(F)F)[O:3]1
bonds: broken C1–H4; formed C1–O3, C2–H4
barrier: 2.53 ± 0.03 eV

reactant: COC[C@@:1](O)([NH2:2])[C@@H:3](Cl)C=[S:4]
product: COC[C:1](O)=[NH:2].Cl/[CH:3]=C/[SH:4]
bonds: broken C1–C3, N2–H5; formed S4–H5
barrier: 1.10 ± 0.03 eV

reactant: COC[C@](O)([C@@H](Cl)[CH:2]=[S:3])[NH2:1]
product: COC[C@]1(O)[C@@H](Cl)[C@@H:2]([SH:3])[NH:1]1
bonds: broken N1–H4; formed N1–C2, S3–H4
barrier: 1.87 ± 0.03 eV

reactant: COC[C@:1]([C@@H](Cl)C=S)([NH2:2])[OH:3]
product: COC[C:1](C(Cl)C=S)=[O:3].[NH3:2]
bonds: broken C1–N2, O3–H4; formed N2–H4
barrier: 1.87 ± 0.03 eV

reactant: COC[C@:1](N)([OH:2])[C@@H:3](Cl)C=S
product: COC/[C:1](N)=[C:3](/Cl)C=S.[OH2:2]
bonds: broken C1–O2, C3–H4; formed O2–H4
barrier: 2.32 ± 0.03 eV

reactant: COC[C@:1]([C@@H](Cl)C=S)([NH2:2])[OH:3]
product: COC[C:1](C(Cl)C=S)=[NH:2].[OH2:3]
bonds: broken C1–O3, N2–H4; formed O3–H4
barrier: 2.65 ± 0.03 eV

reactant: COC[C@](N)(O)[C@@H:1](Cl)C=[S:2]
product: COCC(N)(O)/[C:1](Cl)=C\[SH:2]
bonds: broken C1–H3; formed S2–H3
barrier: 2.70 ± 0.03 eV

reactant: COCC(=O)/C=C/[CH:1](O)[C:2](OC)=[O:3]
product: COCC(=O)/C=C/[C@:1]1(O)[C@@H:2](OC)[O:3]1
bonds: broken C1–H4; formed C1–O3, C2–H4
barrier: 2.71 ± 0.02 eV

reactant: COCC(=O)/[CH:4]=[CH:3]/[CH:1](C(=O)OC)[OH:2]
product: COCC(=O)[CH2:4][CH2:3][C:1](C(=O)OC)=[O:2]
bonds: broken C1–H5, O2–H6; formed C3–H5, C4–H6
barrier: 3.28 ± 0.02 eV

reactant: CB1S[NH:1]1.O=C(O)C=[NH:2]
product: CB1[S+]=[N:1]1.[O-]/C(O)=C\[NH2:2]
bonds: broken N1–H3; formed H3–N2
barrier: 1.02 ± 0.03 eV

reactant: CC(N)(S)[NH2:2].NN(S)C(F)=[CH2:1]
product: CC(N)(S)[NH2+:2][CH2:1][C-](F)N(N)S
bonds: formed C1–N2
barrier: 2.82 ± 0.03 eV

reactant: CNC(F)[CH:1]=[O:2].O1OC1C([CH3:3])=[O:4]
product: CN[C@H](F)[C@H:1]([OH:2])[O:4]C(C1OO1)=[CH2:3]
bonds: broken C3–H5; formed C1–O4, O2–H5
barrier: 1.48 ± 0.04 eV

reactant: C[C@H]1C[C@@H:1](C)[C@H:2]([Cl:3])O1
product: CC1C[C:1](C)=[CH:2]O1.[ClH:3]
bonds: broken C1–H4, C2–Cl3; formed Cl3–H4
barrier: 1.63 ± 0.02 eV

reactant: C[C@H]1C[C@@H:1]([CH3:2])[C@H:3]([Cl:4])O1
product: C[C@H]1C[C@H:1]([Cl:4])[C@@H:3]([CH3:2])O1
bonds: broken C1–C2, C3–Cl4; formed C1–Cl4, C2–C3
barrier: 2.94 ± 0.02 eV

reactant: C[C@@H]1C[C@H:2]([CH3:1])[O:3][C@H]1Cl
product: C[C@H](C[CH:2]=[CH2:1])[C@H](Cl)[OH:3]
bonds: broken C1–H4, C2–O3; formed O3–H4
barrier: 3.00 ± 0.02 eV

reactant: C[C@@H]1C[C@H:1](C)[O:3][C@H:2]1Cl
product: CC(C[CH2:1]C)[C:2](Cl)=[O:3]
bonds: broken C1–O3, C2–H4; formed C1–H4
barrier: 3.88 ± 0.09 eV